Calculated reactions, lowest barriers found (electronic energies, gas phase; reactants and products apart; from a machine-learned potential)

# C=C(N)CSC.CSC(N)C#N
1. CS/C=C(\N)CC(=N)C(N)SC; Ea = 1.33 ± 0.04 eV   ΔE = -0.67 ± 0.04 eV
2. CSC[C@H](N)CN[C@H](C#N)SC; Ea = 3.96 ± 0.04 eV   ΔE = -0.44 ± 0.04 eV
# S=C=NSC12CCN1C2
1. N#CSN1CCC(=S)C1; Ea = 1.15 ± 0.03 eV   ΔE = -1.28 ± 0.03 eV
2. C=NCC(=C)SN=C=S; Ea = 1.66 ± 0.03 eV   ΔE = -0.64 ± 0.03 eV
3. [S-]C1=N[S+]2N3CCC32C1; Ea = 1.92 ± 0.03 eV   ΔE = 0.52 ± 0.03 eV
# CC(=S)/N=C/Cl.ClC(Cl)=C1NN1
1. C/C(S)=N/C(Cl)N1NC1=C(Cl)Cl; Ea = 0.38 ± 0.04 eV   ΔE = -0.77 ± 0.04 eV
# C#CN1[C@H](F)CO[Si@@H]1F
1. C#C/N=C/CO[SiH](F)F; Ea = 1.61 ± 0.03 eV   ΔE = -0.77 ± 0.03 eV
2. F[C@@H]1CO[Si@H](F)C=C=N1; Ea = 1.65 ± 0.03 eV   ΔE = 0.23 ± 0.03 eV
3. C#CN1C=CO[SiH]1F.F; Ea = 2.44 ± 0.03 eV   ΔE = 0.65 ± 0.03 eV
4. F/C=[C-]\[N+]1=CCO[SiH]1F; Ea = 2.82 ± 0.03 eV   ΔE = 1.54 ± 0.03 eV
5. C=C=N[SiH](F)O/C=C/F; Ea = 3.10 ± 0.03 eV   ΔE = 0.14 ± 0.03 eV
6. C=C=N[SiH](F)O/C=C\F; Ea = 3.27 ± 0.03 eV   ΔE = 0.06 ± 0.03 eV
# C=NCCNC.NC1=C(O)C1
1. CNC/C=N/C[C@]1(N)C[C@H]1O; Ea = 0.97 ± 0.03 eV   ΔE = -2.29 ± 0.03 eV
# CCC(N)(O)S.O=C1NC=C1F
1. CCC(N)(O)SC(=O)/C(F)=C\N; Ea = 0.96 ± 0.04 eV   ΔE = -2.21 ± 0.04 eV
2. CC[C@](N)(S)O[C@H]1NC(=O)[C@@H]1F; Ea = 1.79 ± 0.04 eV   ΔE = -1.61 ± 0.04 eV
3. CC[C@](N)(O)S[C@@H]1NC(O)=C1F; Ea = 2.08 ± 0.04 eV   ΔE = -0.32 ± 0.04 eV
# C=C(SC)C(C)(C)CS
1. CSC1(C)SCC1(C)C; Ea = 2.16 ± 0.09 eV   ΔE = -0.15 ± 0.03 eV
2. CSC1CSCC1(C)C; Ea = 2.79 ± 0.03 eV   ΔE = -0.72 ± 0.03 eV
3. C=C(SC)C(C)C.C=S; Ea = 3.42 ± 0.03 eV   ΔE = 1.35 ± 0.03 eV
4. C=CC(C)(C)CS.C=S; Ea = 3.67 ± 0.09 eV   ΔE = 1.31 ± 0.03 eV
5. C#CC(C)(C)CS.CS; Ea = 3.82 ± 0.03 eV   ΔE = 1.62 ± 0.03 eV
# CCC(N)(CC)C[SiH3]
1. C=C(CC)CC.N[SiH3]; Ea = 2.10 ± 0.02 eV   ΔE = 0.19 ± 0.02 eV
2. CCC(=C[SiH3])CC.N; Ea = 2.78 ± 0.02 eV   ΔE = 0.62 ± 0.02 eV
3. CCC(=N)CC.C[SiH3]; Ea = 3.59 ± 0.03 eV   ΔE = 0.52 ± 0.03 eV
4. CC.CCC(=N)C[SiH3]; Ea = 4.33 ± 0.02 eV   ΔE = 0.58 ± 0.02 eV
# C=C(O)C(CC)OC(=O)CC
1. CC[C@H]1O[C@@](O)(CC)CC1=O; Ea = 2.02 ± 0.02 eV   ΔE = -0.25 ± 0.02 eV
2. CC[C@H]1OCC(=O)[C@H](CC)O1; Ea = 3.38 ± 0.02 eV   ΔE = 0.47 ± 0.02 eV
3. C=C=O.CCCOC(=O)CC; Ea = 3.48 ± 0.02 eV   ΔE = 0.75 ± 0.02 eV
4. C=C=C(CC)OC(=O)CC.O; Ea = 3.93 ± 0.02 eV   ΔE = 1.41 ± 0.02 eV
5. C=C(O)C(=O)CC.CC[C]O; Ea = 4.63 ± 0.02 eV   ΔE = 3.14 ± 0.02 eV
# CCCPC1C=C1N
1. CCCP/C=C\[C]N; Ea = 1.15 ± 0.02 eV   ΔE = 0.05 ± 0.02 eV
2. CCCPCC=C=N; Ea = 3.18 ± 0.02 eV   ΔE = -1.08 ± 0.02 eV
# OC1BOC=C1CCl
1. C=C1[C@H](O)BO[C@H]1Cl; Ea = 2.04 ± 0.02 eV   ΔE = -0.01 ± 0.02 eV
2. ClCC1=CO[BH2-][O+]=C1; Ea = 2.61 ± 0.02 eV   ΔE = -0.27 ± 0.02 eV
3. ClC[C@]12COB[C@H]1O2; Ea = 3.41 ± 0.03 eV   ΔE = 0.28 ± 0.02 eV
# CNC#CF
1. C=[NH+]/[C-]=C/F; Ea = 2.03 ± 0.02 eV   ΔE = 0.34 ± 0.02 eV
2. CC(F)=C=N; Ea = 3.14 ± 0.09 eV   ΔE = -1.44 ± 0.02 eV